Easiest calculated reactions found for N#C/C=C\B(O)O, by partner (electronic energies, gas phase; reactants and products apart; closed-shell steps only; machine-learned potential)

barrier and reaction energy in kJ/mol
hydrogen cyanide → OB(O)C1C=C=NC=N1   208 ± 3   147 ± 3
ethanol → CCOC(=N)/C=C\B(O)O   247 ± 3   -29 ± 3
methylenetrimethylphosphorane → CP1(C)(C)CC(B(O)O)C1C#N   69 ± 4   -48 ± 4
methanol → COC(CC#N)B(O)O   225 ± 3   -55 ± 3
hydrogen sulfide → N#C/C=C\B(O)S.O   131 ± 2   72 ± 2
ozone → N#C[C@H]1OOO[C@H]1B(O)O   43 ± 3   -189 ± 3
methyl vinyl ether → C=C/C=C\C#N.COB(O)O   234 ± 9   -145 ± 3
dimethylamine → CN(C)C(C#N)CB(O)O   174 ± 3   -68 ± 3